Partners for CC(=O)CCC#N: lowest calculated barriers found (electronic energies, gas phase; reactants and products apart; closed-shell steps only)

formonitrile oxide: CC(=O)CCc1ncno1, barrier 17.1 ± 0.7 kcal/mol, ΔE -54.3 ± 0.7 kcal/mol
formic acid: CC(=O)CCC(=N)OC=O, barrier 22.1 ± 0.7 kcal/mol, ΔE -1.3 ± 0.7 kcal/mol
hydrogen bromide: CC(O)(Br)CCC#N, barrier 24.4 ± 0.6 kcal/mol, ΔE -10.0 ± 0.6 kcal/mol
pyridine: CC(=O)CCC1=N[C@H]2C=C[C@@H]1N=C2, barrier 41.4 ± 0.9 kcal/mol, ΔE 15.7 ± 0.9 kcal/mol
trimethylphosphine: C/N=C(/CCC(C)=O)P(C)C, barrier 77.2 ± 0.8 kcal/mol, ΔE 4.2 ± 0.8 kcal/mol
ethanol: CCC(C#N)CC(C)=O.O, barrier 86.4 ± 2.1 kcal/mol, ΔE -12.9 ± 0.7 kcal/mol